Calculated start, saddle point and product (gas phase, no zero-point energy; ±0.8 kcal/mol)

C=CC(=C)C1CCP/C1=C/S → C=C1CC[C@@]2(C=S)PCC[C@@H]12

Reactant (Å):
C 0.243 1.333 -1.951
C 0.640 1.759 -0.747
C 0.470 1.120 0.562
C 0.798 1.834 1.653
C -0.001 -0.314 0.751
C 1.129 -1.340 0.485
C 0.997 -1.885 -0.937
P -0.814 -2.116 -1.234
C -1.197 -0.749 -0.076
C -2.434 -0.241 0.009
S -3.011 1.035 1.057
H 0.437 1.939 -2.825
H -0.297 0.413 -2.107
H 1.139 2.722 -0.696
H 0.686 1.427 2.649
H 1.188 2.839 1.566
H -0.287 -0.389 1.805
H 1.006 -2.169 1.184
H 2.107 -0.894 0.669
H 1.379 -1.174 -1.669
H 1.533 -2.824 -1.073
H -0.965 -3.174 -0.301
H -3.227 -0.633 -0.615
H -1.817 1.463 1.486

Transition state (Å), 37.1 kcal/mol above it:
C -0.374 1.232 -1.600
C -0.134 1.919 -0.400
C 0.613 1.102 0.584
C 1.693 1.515 1.248
C -0.055 -0.262 0.809
C 0.920 -1.449 0.817
C 1.053 -1.958 -0.617
P -0.666 -1.997 -1.309
C -1.122 -0.577 -0.238
C -2.382 -0.033 -0.193
S -2.731 1.281 0.820
H -1.038 1.642 -2.351
H 0.230 0.394 -1.911
H -0.007 2.997 -0.420
H 2.188 0.889 1.979
H 2.109 2.498 1.075
H -0.576 -0.182 1.769
H 0.503 -2.246 1.434
H 1.883 -1.169 1.244
H 1.651 -1.270 -1.220
H 1.521 -2.939 -0.680
H -1.137 -3.005 -0.430
H -3.123 -0.348 -0.922
H -1.320 1.947 0.154

Product (Å), at -17.3 kcal/mol:
C -0.540 0.909 -1.449
C 0.033 1.993 -0.539
C 0.764 1.180 0.490
C 1.966 1.463 0.990
C -0.077 -0.043 0.792
C 0.701 -1.340 1.025
C 0.945 -1.981 -0.337
P -0.664 -1.881 -1.239
C -0.996 -0.195 -0.459
C -2.464 -0.096 -0.207
S -3.243 -0.163 1.209
H -1.354 1.247 -2.089
H 0.251 0.526 -2.098
H 0.672 2.709 -1.053
H 2.454 0.817 1.708
H 2.490 2.362 0.699
H -0.709 0.170 1.657
H 0.099 -2.017 1.633
H 1.631 -1.154 1.564
H 1.688 -1.420 -0.908
H 1.286 -3.015 -0.276
H -1.397 -2.634 -0.288
H -3.053 0.005 -1.120
H -0.785 2.541 -0.062

Bond lengths, start to saddle to product (Å; atoms in order): S11–H24 1.34, 1.70, 3.87; C1–C9 3.15, 2.38, 1.55; C2–H24 3.33, 1.31, 1.09


C#CN1CN(C(=C)F)C1 → C#CN=C.C=NC(=C)F (retro-[2+2] cycloaddition)

Reactant (Å):
C -1.439 -3.347 -0.603
C -1.171 -2.211 -0.299
N -0.905 -0.939 0.054
C -0.242 -0.018 -0.892
N 0.770 0.285 0.126
C 1.013 1.588 0.500
C 0.797 2.712 -0.177
F 1.591 1.617 1.709
C 0.127 -0.646 1.072
H -1.710 -4.339 -0.859
H -0.871 0.832 -1.164
H 0.162 -0.505 -1.778
H 0.327 2.688 -1.144
H 1.126 3.650 0.235
H 0.751 -1.502 1.326
H -0.272 -0.175 1.970

Transition state (Å), 40.3 kcal/mol above it:
C -1.923 -3.093 -1.059
C -1.601 -2.040 -0.525
N -1.209 -0.955 0.101
C -0.214 -0.198 -0.644
N 0.621 0.335 0.437
C 0.839 1.682 0.651
C 0.679 2.677 -0.218
F 1.270 1.913 1.891
C 0.852 -0.624 1.320
H -2.302 -3.973 -1.513
H -0.636 0.628 -1.221
H 0.406 -0.822 -1.300
H 0.384 2.486 -1.235
H 0.859 3.687 0.111
H 0.809 -1.643 0.979
H 1.218 -0.367 2.301

Product (Å), at 2.3 kcal/mol:
C -1.103 -3.552 -1.207
C -1.529 -2.450 -0.957
N -2.070 -1.272 -0.584
C -1.662 -0.206 -1.159
N 0.483 0.681 0.666
C 1.452 1.651 0.858
C 1.760 2.571 -0.052
F 2.099 1.639 2.040
C 0.269 -0.170 1.593
H -0.718 -4.511 -1.444
H -2.089 0.737 -0.848
H -0.905 -0.207 -1.939
H 1.232 2.564 -0.990
H 2.520 3.307 0.143
H -0.497 -0.916 1.425
H 0.815 -0.174 2.532

Changing bonds at start, saddle and product (Å; atoms numbered as listed): N3–C9 1.48, 2.42, 3.38; C4–N5 1.47, 1.47, 2.95